Calculated start, saddle point and product (gas phase, no zero-point energy; from a machine-learned potential, ±0.5 kcal/mol)

CC(=C=S)C(Cl)CN → C/C(C=S)=C/C=N.Cl (loss of hydrogen chloride)

Reactant (Å):
C -0.429 -0.143 -2.345
C 0.038 -0.501 -0.958
C 0.645 -1.640 -0.716
S 1.379 -2.987 -0.438
C -0.216 0.475 0.148
Cl -2.008 0.577 0.446
C 0.475 0.159 1.458
N 0.284 1.253 2.397
H -0.204 -0.934 -3.054
H -1.506 0.026 -2.336
H 0.057 0.774 -2.680
H 0.052 1.480 -0.171
H 1.542 0.069 1.248
H 0.121 -0.814 1.815
H 0.817 1.087 3.239
H -0.689 1.308 2.667

Transition state (Å), 31.7 kcal/mol above it:
C -0.332 -0.281 -2.268
C 0.037 -0.318 -0.823
C 0.555 -1.383 -0.152
S 1.066 -2.917 -0.420
C -0.199 0.818 0.071
Cl -1.996 1.083 0.456
C 0.560 0.537 1.338
N 0.007 0.709 2.536
H -0.008 -1.198 -2.754
H -1.413 -0.188 -2.395
H 0.134 0.565 -2.776
H 0.090 1.789 -0.334
H 1.634 0.669 1.288
H 0.667 -1.004 0.971
H 0.556 0.619 3.371
H -1.000 0.690 2.606

Product (Å), at -1.6 kcal/mol:
C -0.116 -0.728 -2.090
C 0.427 -0.603 -0.701
C 1.579 -1.414 -0.329
S 2.335 -2.465 -1.313
C -0.155 0.245 0.185
Cl -2.953 2.650 1.083
C 0.255 0.486 1.558
N -0.414 1.309 2.277
H 0.655 -0.495 -2.823
H -0.431 -1.752 -2.286
H -0.961 -0.059 -2.229
H -1.017 0.820 -0.133
H 1.124 -0.032 1.957
H 1.949 -1.305 0.683
H -0.029 1.393 3.213
H -1.889 2.138 1.664

Changing bonds at start, saddle and product (Å; atoms numbered as listed): C5-Cl6 1.82, 1.86, 3.80; C7-H14 1.10, 1.59, 2.62; N8-H16 1.01, 1.01, 1.80; C3-H14 2.71, 1.19, 1.08; Cl6-H16 2.68, 2.40, 1.32


SC1C=CNC=C1 → C1=[NH+][CH-][C@@H]2S[C@@H]2C1

Reactant (Å):
C 0.048 0.717 1.336
C -0.945 0.820 0.442
C -0.942 0.041 -0.832
C 0.062 -1.063 -0.778
C 1.023 -1.100 0.156
N 1.108 -0.156 1.164
S -0.648 1.143 -2.297
H 0.075 1.312 2.236
H -1.741 1.527 0.619
H -1.938 -0.344 -1.057
H 0.048 -1.816 -1.551
H 1.782 -1.868 0.169
H 1.699 -0.349 1.949
H 0.571 1.534 -1.907

Transition state (Å), 42.1 kcal/mol above it:
C 0.240 0.805 1.151
C -0.791 0.988 0.212
C -0.926 -0.028 -0.919
C -0.038 -1.215 -0.777
C 0.973 -1.227 0.102
N 1.135 -0.176 1.012
S -0.305 1.027 -2.280
H 0.436 1.528 1.928
H -1.698 1.451 0.579
H -1.959 -0.324 -1.090
H -0.171 -2.049 -1.447
H 1.706 -2.014 0.178
H 1.932 -0.194 1.623
H -0.334 1.824 -0.622

Product (Å), at +29.3 kcal/mol:
C 0.471 0.959 0.967
C -0.870 1.025 0.324
C -0.966 0.139 -0.905
C -0.072 -1.032 -0.953
C 0.906 -1.226 0.074
N 1.166 -0.172 0.881
S 0.223 0.423 -2.236
H 0.815 1.690 1.677
H -1.635 0.681 1.036
H -1.979 -0.014 -1.259
H -0.405 -1.902 -1.497
H 1.658 -1.993 0.028
H 1.998 -0.234 1.446
H -1.112 2.056 0.069

Changing bonds at start, saddle and product (Å; atoms numbered as listed): S7-H14 1.34, 1.84, 3.12; C2-H14 2.89, 1.27, 1.09; C4-S7 2.77, 2.71, 1.96